Ring closure (ring of 4), calculated barrier (electronic energies, gas phase)

(barrier; kcal/mol)
- C=CC(=O)/C(F)=N\C → C/N=C(/F)C1=CCO1: 52 ± 1
- C/N=N/C(C=S)C(C)C → CC(C)[C@H]1N=[N+](C)[C@@H]1[S-]: 24 ± 1
- C=C(F)C(F)=C=CSC → CS/C=C1\CC(F)=C1F: 39 ± 1
- C=CCC(=O)C(F)=C=O → C=CCC1=C(F)C(=O)O1: 12 ± 1
- O=C=C=C1CSC1=C=S → O=C=C1C(=S)C2=C1CS2: 33 ± 1
- C=C(CC)C(=C)CC(N)N → CCC1=C(CC(N)N)CC1: 45 ± 1
- COC(=C=N)/N=C(/C)O → COC1=NC(C)(O)C1=N: 40 ± 1
- C=C(SC(C)NC)C(F)=C=O → CNC(C)SC1=C(F)C(=O)C1: 20 ± 1
- CNP12=CC1(N=O)N2 → CNP12=[NH+]C13[N-]OC32: 49 ± 2
- O=NC1=CCC1Cl → Cl[C@H]1C[C@H]2ON=C12: 48 ± 2
- C=C/C(Br)=C\C=O → O=CC1CC=C1Br: 43 ± 1
- C=C/C(=C\CF)C(N)=O → NC(=O)C1=CCC1CF: 43 ± 1